Computed activation energies (gas phase, electronic energies; relative to separate molecules; closed-shell steps only)

Reactant: BC#CC1CN1.CC[C@@H]1C[C@@H]1O
Product: CCC1CC1OC1=C[BH2-][NH+]2CC12
Barrier: 47.7 ± 0.9 kcal/mol

Reactant: BC#CC1CN1.CC[C@@H]1C[C@@H]1O
Product: CCC1CC(O)C2=C1[BH2-][NH+]1CC21
Barrier: 50.9 ± 0.8 kcal/mol

Reactant: N[C@@H](F)[C@@H]1SCC1=O
Product: N/C=C\SCC(=O)F
Barrier: 35.2 ± 0.6 kcal/mol

Reactant: N[C@@H](F)[C@@H]1SCC1=O
Product: F.N/C=C1/SCC1=O
Barrier: 43.4 ± 0.6 kcal/mol

Reactant: N[C@@H](F)[C@@H]1SCC1=O
Product: F.N=CC1SCC1=O
Barrier: 48.5 ± 0.6 kcal/mol

Reactant: N[C@@H](F)[C@@H]1SCC1=O
Product: C=C=O.NC(F)C=S
Barrier: 59.0 ± 0.6 kcal/mol

Reactant: N[C@@H](F)[C@@H]1SCC1=O
Product: N/C(F)=C/SCC=O
Barrier: 66.7 ± 0.6 kcal/mol

Reactant: N[C@@H](F)[C@@H]1SCC1=O
Product: C=S.NC(F)C=C=O
Barrier: 68.0 ± 0.6 kcal/mol

Reactant: N[C@@H](F)[C@@H]1SCC1=O
Product: NC(F)C1=C(O)CS1
Barrier: 83.4 ± 0.6 kcal/mol

Reactant: O=C(Cc1ccco1)NO
Product: O/N=C(/O)Cc1ccco1
Barrier: 47.0 ± 0.7 kcal/mol

Reactant: O=C(Cc1ccco1)NO
Product: O=C1CC2(CC=CO2)ON1
Barrier: 53.4 ± 0.7 kcal/mol

Reactant: O=C(Cc1ccco1)NO
Product: O=C1CC2(CC=CO2)N1O
Barrier: 54.0 ± 0.7 kcal/mol

Reactant: O=C(Cc1ccco1)NO
Product: Cc1ccco1.O=C=NO
Barrier: 82.9 ± 0.7 kcal/mol

Reactant: CCOC(C)C(CS)=C(C)C
Product: CCO[C@@H](C)[C@]1(C(C)C)CS1
Barrier: 56.7 ± 0.8 kcal/mol

Reactant: CCOC(C)C(CS)=C(C)C
Product: C=CC(CS)=C(C)C.CCO
Barrier: 69.5 ± 0.8 kcal/mol

Reactant: CCOC(C)C(CS)=C(C)C
Product: C=C.CC(C)=C(CS)C(C)O
Barrier: 73.6 ± 0.8 kcal/mol

Reactant: CCOC(C)C(CS)=C(C)C
Product: C=S.CCOC(C)C=C(C)C
Barrier: 76.0 ± 0.8 kcal/mol

Reactant: C[C@@H]1N[C@H]1O
Product: CC(N)C=O
Barrier: 41.9 ± 0.4 kcal/mol

Reactant: C[C@@H]1N[C@H]1O
Product: C[CH-]/[NH+]=C\O
Barrier: 55.8 ± 0.4 kcal/mol

Reactant: C[C@@H]1N[C@H]1O
Product: CC1C=N1.O
Barrier: 66.3 ± 0.4 kcal/mol

Reactant: C[C@@H]1N[C@H]1O
Product: C=CC(N)O
Barrier: 70.8 ± 0.3 kcal/mol

Reactant: C[C@@H]1N[C@H]1O
Product: CCNC=O
Barrier: 72.5 ± 0.4 kcal/mol

Reactant: C[C@@H]1N[C@H]1O
Product: CC1=CN1.O
Barrier: 88.5 ± 0.4 kcal/mol

Reactant: C=CC(P)(Cl)CC
Product: C=CC(=P)CC.Cl
Barrier: 45.0 ± 0.6 kcal/mol

Reactant: C=CC(P)(Cl)CC
Product: C=C/C(P)=C/C.Cl
Barrier: 47.9 ± 0.5 kcal/mol

Reactant: C=CC(P)(Cl)CC
Product: CC[C@@]1(P)C[C@H]1Cl
Barrier: 55.5 ± 2.1 kcal/mol

Reactant: C=CC(P)(Cl)CC
Product: CCC1(Cl)CCP1
Barrier: 60.1 ± 2.1 kcal/mol

Reactant: C=CC(P)(Cl)CC
Product: C/C=C(\P)Cl.C=C
Barrier: 60.7 ± 0.5 kcal/mol

Reactant: C/C(=C\CBr)CCl
Product: Br.C=CC(=C)CCl
Barrier: 41.3 ± 0.5 kcal/mol

Reactant: C/C(=C\CBr)CCl
Product: C=C(C)C(Cl)CBr
Barrier: 50.1 ± 0.5 kcal/mol

Reactant: C/C(=C\CBr)CCl
Product: C[C@@]1(Cl)C[C@H]1CBr
Barrier: 61.7 ± 2.1 kcal/mol

Reactant: C/C(=C\CBr)CCl
Product: C=C(C)/C=C\Br.Cl
Barrier: 62.2 ± 0.5 kcal/mol

Reactant: CN1C(N)=CC1OCO
Product: C/N=C(\N)CC=O.C=O
Barrier: 20.2 ± 0.6 kcal/mol

Reactant: CN1C(N)=CC1OCO
Product: C=O.CN1C(N)=CC1O
Barrier: 48.5 ± 0.6 kcal/mol

Reactant: CN1C(N)=CC1OCO
Product: CN1C=CC1N.O=CO
Barrier: 51.9 ± 0.6 kcal/mol

Reactant: CN1C(N)=CC1OCO
Product: C[NH+]1C([NH-])=CC1OCO
Barrier: 59.5 ± 0.6 kcal/mol

Reactant: CN1C(N)=CC1OCO
Product: CN1C=CC1(N)OCO
Barrier: 60.5 ± 0.6 kcal/mol

Reactant: CN1C(N)=CC1OCO
Product: CNC(C=C=N)OCO
Barrier: 72.4 ± 0.6 kcal/mol